Isomers by computed energy, kcal/mol (gas phase, electronic energies; best shapes found; ±0.6 kcal/mol)

C[C@]12CC[C@H](C1)N[C@H]2Cl < CC1(C(N)Cl)CC=CC1 < CC[C@@]1(C)CC=N[C@H]1Cl < CC[C@@]1(C)C=CN[C@H]1Cl < C[C@@]12[CH-][C@@H](CC1)[NH2+][C@H]2Cl
0.0, 5.2, 6.5, 9.2, 70.6

---

CC(=O)C(C)(P)CO < C[C@@]1(CO)P[C@]1(C)O < C[C@@]1(O)OC[C@]1(C)P < C=C(O)C(C)(P)CO
0.0, 8.8, 11.3, 11.9